Computed activation energies (gas phase, no zero-point energy; machine-learned potential)

reactant: COc1ccc(C(=O)[CH2:1][C:2](=O)[O-])cc1
product: COc1ccc(C([O-])=[CH2:1])cc1.O=[C:2]=O
bonds: broken C1–C2
barrier: 71 ± 2 kJ/mol

reactant: COc1ccc([C:1](=O)[CH2:2]C(=O)[O-:3])cc1
product: COc1ccc([C:1](=O)[O:3]C([O-])=[CH2:2])cc1
bonds: broken C1–C2; formed C1–O3
barrier: 155 ± 2 kJ/mol

reactant: COc1ccc(C(=O)[CH2:1]C(=O)[O-:2])cc1
product: COc1ccc(C(=O)/[CH:1]=C(\[O-])[OH:2])cc1
bonds: broken C1–H3; formed O2–H3
barrier: 172 ± 2 kJ/mol

reactant: COc1ccc(C(=O)[CH2:1]C(=O)[O-:2])cc1
product: COc1ccc(C(=O)/[CH:1]=C(/[O-])[OH:2])cc1
bonds: broken C1–H3; formed O2–H3
barrier: 178 ± 2 kJ/mol

* * *

reactant: O=C(C#[CH:2])CC(=O)[O-:1]
product: O=C1CC([O-])=C=[CH:2][O:1]1
bonds: formed O1–C2
barrier: 53 ± 1 kJ/mol

reactant: C#CC(=O)[CH2:1][C:2](=O)[O-]
product: C#CC([O-])=[CH2:1].O=[C:2]=O
bonds: broken C1–C2
barrier: 54 ± 1 kJ/mol

reactant: C#[C:2]C(=O)CC(=O)[O-:1]
product: [CH-]=[C:2]1C(=O)CC(=O)[O:1]1
bonds: formed O1–C2
barrier: 65 ± 1 kJ/mol

reactant: O=C(C#[CH:2])CC(=O)[O-:1]
product: O=C(C#[C-:2])CC(=O)[OH:1]
bonds: broken C2–H3; formed O1–H3
barrier: 102 ± 1 kJ/mol

reactant: C#CC(=O)[CH2:1]C(=O)[O-:2]
product: C#CC(=O)/[CH:1]=C(/[O-])[OH:2]
bonds: broken C1–H3; formed O2–H3
barrier: 156 ± 2 kJ/mol

* * *

reactant: N[CH2:2]C(=O)CC(=O)[O-:1]
product: N/[CH:2]=C(\[O-])CC(=O)[OH:1]
bonds: broken C2–H3; formed O1–H3
barrier: 84 ± 2 kJ/mol

reactant: NC[C:1](=O)[CH2:2]C(=O)[O-:3]
product: NC[C:1](=O)[O:3]C([O-])=[CH2:2]
bonds: broken C1–C2; formed C1–O3
barrier: 150 ± 2 kJ/mol

reactant: O=C(C[C:1]([O-])=[O:2])C[NH2:3]
product: O=C1C[C:1]([O-])([OH:2])[NH:3]C1
bonds: broken N3–H4; formed C1–N3, O2–H4
barrier: 179 ± 2 kJ/mol

* * *

reactant: O=C(c1ccncc1)[CH2:1][C:2](=O)[O-]
product: O=[C:2]=O.[O-]C(c1ccncc1)=[CH2:1]
bonds: broken C1–C2
barrier: 56 ± 4 kJ/mol

reactant: O=C([CH2:2][C:1](=O)c1ccncc1)[O-:3]
product: O=[C:1](c1ccncc1)[O:3]C([O-])=[CH2:2]
bonds: broken C1–C2; formed C1–O3
barrier: 138 ± 4 kJ/mol

reactant: O=C(c1ccncc1)[CH2:1]C(=O)[O-:2]
product: O=C(c1ccncc1)/[CH:1]=C(\[O-])[OH:2]
bonds: broken C1–H3; formed O2–H3
barrier: 164 ± 4 kJ/mol

reactant: O=C(c1ccncc1)[CH2:1]C(=O)[O-:2]
product: O=C(c1ccncc1)/[CH:1]=C(/[O-])[OH:2]
bonds: broken C1–H3; formed O2–H3
barrier: 171 ± 4 kJ/mol